Calculated reactions, lowest barriers found (gas phase, no zero-point energy; relative to separate molecules; products apart, ions in contact; closed-shell steps only)

reactant: C#N.CN(C)CCl
product: C[N+]1(C)C=NC1.[Cl-]
barrier: 56.5 ± 0.5 kcal/mol
reaction energy: 30.1 ± 0.5 kcal/mol

reactant: C#N.CN(C)CCl
product: C/N=C\N(C)CCl
barrier: 83.0 ± 0.6 kcal/mol
reaction energy: -5.3 ± 0.5 kcal/mol

reactant: C#N.CN(C)CCl
product: CN(C)C(Cl)C=N
barrier: 98.6 ± 0.5 kcal/mol
reaction energy: -7.0 ± 0.5 kcal/mol

reactant: C#N.CN(C)CCl
product: CN(CCl)CC=N
barrier: 100.7 ± 0.7 kcal/mol
reaction energy: -7.9 ± 0.5 kcal/mol


reactant: CC(=O)NCCl.O=[O+][O-]
product: CC(=O)/[NH+]=C/Cl.[O-]OO
barrier: 24.3 ± 2.1 kcal/mol
reaction energy: 12.4 ± 2.1 kcal/mol

reactant: CC(=O)NCCl.O=[O+][O-]
product: CC(=O)NC(Cl)OOO
barrier: 26.9 ± 2.1 kcal/mol
reaction energy: -49.0 ± 0.6 kcal/mol

reactant: CC(=O)NCCl.O=[O+][O-]
product: CC(=O)N(CCl)OOO
barrier: 31.0 ± 2.1 kcal/mol
reaction energy: -12.3 ± 0.6 kcal/mol


reactant: CSC(=C=O)/C=N/C(C)F
product: CSC1=CN(C(C)F)C1=O
barrier: 21.5 ± 0.7 kcal/mol
reaction energy: 7.9 ± 0.7 kcal/mol

reactant: CSC(=C=O)/C=N/C(C)F
product: C=S.CC(F)NC=C=C=O
barrier: 52.9 ± 0.7 kcal/mol
reaction energy: 36.6 ± 0.7 kcal/mol

reactant: CSC(=C=O)/C=N/C(C)F
product: C=C/N=C/C(=C=O)SC.F
barrier: 52.9 ± 0.7 kcal/mol
reaction energy: 17.4 ± 0.7 kcal/mol

reactant: CSC(=C=O)/C=N/C(C)F
product: C=S.CC(F)/N=C/C#CO
barrier: 70.4 ± 0.7 kcal/mol
reaction energy: 61.9 ± 0.7 kcal/mol

reactant: CSC(=C=O)/C=N/C(C)F
product: C=S.CC(F)/N=C/C=C=O
barrier: 77.7 ± 0.7 kcal/mol
reaction energy: 27.2 ± 0.7 kcal/mol


reactant: CC([NH3+])[Si](C)(C)C
product: C=C[Si](C)(C)C.[NH4+]
barrier: 50.8 ± 0.5 kcal/mol
reaction energy: 18.3 ± 0.5 kcal/mol

reactant: CC([NH3+])[Si](C)(C)C
product: C.C[Si](C)(C)C=[NH2+]
barrier: 75.4 ± 0.5 kcal/mol
reaction energy: 15.5 ± 0.5 kcal/mol

reactant: CC([NH3+])[Si](C)(C)C
product: C.CC([NH3+])=[Si](C)C
barrier: 85.8 ± 0.5 kcal/mol
reaction energy: 45.1 ± 0.5 kcal/mol

reactant: CC([NH3+])[Si](C)(C)C
product: C=[Si](C)C.CC[NH3+]
barrier: 89.7 ± 0.5 kcal/mol
reaction energy: 37.0 ± 0.5 kcal/mol


reactant: C=C(N=O)[C@@H]1C[C@@H]1C
product: C=CC/C=C(\C)N=O
barrier: 35.7 ± 0.6 kcal/mol
reaction energy: -7.2 ± 0.6 kcal/mol

reactant: C=C(N=O)[C@@H]1C[C@@H]1C
product: C[C@H]1C[C@H]1C1=[N+]([O-])C1
barrier: 43.1 ± 0.6 kcal/mol
reaction energy: 29.8 ± 0.6 kcal/mol

reactant: C=C(N=O)[C@@H]1C[C@@H]1C
product: O/N=C1\CC[C@H]2C[C@@H]12
barrier: 75.7 ± 0.7 kcal/mol
reaction energy: -31.8 ± 0.6 kcal/mol


reactant: C#[N+][O-].FC(F)(F)CCl
product: O/N=C\C(Cl)C(F)(F)F
barrier: 50.6 ± 0.7 kcal/mol
reaction energy: -30.7 ± 0.6 kcal/mol

reactant: C#[N+][O-].FC(F)(F)CCl
product: FC(F)(F)CO/N=C\Cl
barrier: 61.4 ± 0.6 kcal/mol
reaction energy: -24.2 ± 0.6 kcal/mol

reactant: C#[N+][O-].FC(F)(F)CCl
product: FC(F)(F)CCl.[C-]#[N+]O
barrier: 72.8 ± 0.7 kcal/mol
reaction energy: 14.7 ± 0.6 kcal/mol

reactant: C#[N+][O-].FC(F)(F)CCl
product: F.[O-][N+]#CC(F)(F)CCl
barrier: 76.8 ± 0.6 kcal/mol
reaction energy: 3.7 ± 0.6 kcal/mol


reactant: Br.CSCCl
product: CSCBr.Cl
barrier: 33.6 ± 0.4 kcal/mol
reaction energy: -2.7 ± 0.4 kcal/mol

reactant: Br.CSCCl
product: CS.ClCBr
barrier: 47.6 ± 0.4 kcal/mol
reaction energy: 6.7 ± 0.4 kcal/mol


reactant: NCCl
product: C=N.Cl
barrier: 32.0 ± 0.2 kcal/mol
reaction energy: 20.9 ± 0.2 kcal/mol

reactant: NCCl
product: N=CCl.[H][H]
barrier: 111.6 ± 0.3 kcal/mol
reaction energy: 32.3 ± 0.2 kcal/mol